Lowest calculated barriers found (gas phase, electronic energies; relative to the pair in contact; products in contact; ±0.5 kcal/mol)

reaction, reaction energy, barrier (kcal/mol)
CN(C)/C=C/O.[NH4+] >> C[N+](C)=CCO.N  -14.3  7.6
CN(C)/C=C/O.[NH4+] >> CN(C)CC([NH3+])O  -12.7  33.1